Addition: 10 computed examples (gas phase, no zero-point energy; relative to separate molecules; closed-shell steps only; ±0.03 eV)

(reaction energy; eV)
N#CN=N.OC(O)=C1CO1>>N#CNNC1(C(=O)O)CO1  -2.89
Br.CC(=O)c1cccs1>>CC(=O)[C@H]1SC=C[C@@H]1Br  0.15
C=CN(C)C.NC(=O)CC=O>>CN(C)CCC(=O)CC(N)=O  -1.10
CC(=O)O.O=CCCCl>>C=C(O)OC(O)CCCl  0.63
CC(=O)C(F)(F)F.P>>CC(O)(P)C(F)(F)F  -0.66
C=CC=C.O=CCCl>>C/C=C\CC(Cl)C=O  -1.04
C=CO.CC(=O)C1CCC1>>CC(OCCO)=C1CCC1  0.10
C=CC=C.O=CCC(F)(F)F>>C=C=CCOCCC(F)(F)F  0.33
O=CCc1ccc(Cl)cc1.S>>O=CCC1=CC=C(Cl)C(S)C1  0.51
C=CN(C)C.NCC=O>>C=C(C(O)CN)N(C)C  -0.64